Calculated relative energies of isomers, kcal/mol (gas phase, electronic energies; best shapes found; ±0.5 kcal/mol)

isomer,energy
COC1=C[C@@H](N)C[C@H]1C,0.0
CO/C(=C\C=N)C(C)C,12.4
COC(=C=CN)C(C)C,27.2

---

isomer,energy
C[SiH](Br)C=C=C=O,0.0
C[SiH2]C#CC(=O)Br,22.0
C[SiH]1C(Br)=C1C=O,32.6
C[SiH2]C(Br)=C=C=O,32.8
OC1=C=C(Br)[SiH2]C1,53.5
C[SiH2]OC1=C=C1Br,55.2
C[SiH]1C(Br)=C1[C]O,82.3